Computed reactions, easiest found (electronic energies, gas phase; products apart; closed-shell steps only)

Reactant: C/C(=C/C=O)OC(=O)Cl
Product: CC(=O)/C=C\OC(=O)Cl
Barrier: 71 ± 3 kJ/mol
Reaction energy: -10 ± 3 kJ/mol

Reactant: C/C(=C/C=O)OC(=O)Cl
Product: CC(=O)C=C=O.O=CCl
Barrier: 177 ± 3 kJ/mol
Reaction energy: +51 ± 3 kJ/mol

Reactant: C/C(=C/C=O)OC(=O)Cl
Product: C=C=CC=O.O=C(O)Cl
Barrier: 244 ± 3 kJ/mol
Reaction energy: +111 ± 3 kJ/mol

Reactant: C/C(=C/C=O)OC(=O)Cl
Product: CC1=CC(=O)C(O)(Cl)O1
Barrier: 324 ± 3 kJ/mol
Reaction energy: -30 ± 3 kJ/mol


Reactant: CO[C@@H]1C[C@@H](C(C)=O)C1
Product: C=C(C/C=C(/C)O)OC
Barrier: 257 ± 2 kJ/mol
Reaction energy: 0 ± 2 kJ/mol

Reactant: CO[C@@H]1C[C@@H](C(C)=O)C1
Product: C=C(CCC(C)=O)OC
Barrier: 320 ± 9 kJ/mol
Reaction energy: -35 ± 2 kJ/mol


Reactant: Nc1nc(=O)[nH]cc1CO
Product: Nc1nc(O)ncc1CO
Barrier: 154 ± 3 kJ/mol
Reaction energy: -4 ± 3 kJ/mol

Reactant: Nc1nc(=O)[nH]cc1CO
Product: N=c1[nH]c(=O)[nH]cc1CO
Barrier: 193 ± 3 kJ/mol
Reaction energy: +4 ± 3 kJ/mol

Reactant: Nc1nc(=O)[nH]cc1CO
Product: N=C1N=C([O-])[NH+]=CC1CO
Barrier: 304 ± 3 kJ/mol
Reaction energy: +169 ± 3 kJ/mol

Reactant: Nc1nc(=O)[nH]cc1CO
Product: C=O.Nc1cc[nH]c(=O)n1
Barrier: 329 ± 3 kJ/mol
Reaction energy: +93 ± 3 kJ/mol

Reactant: Nc1nc(=O)[nH]cc1CO
Product: NC1=NC(=O)NCC12CO2
Barrier: 375 ± 3 kJ/mol
Reaction energy: +117 ± 3 kJ/mol


Reactant: C=C1N=NC(=O)C12CC2
Product: C=C=C1CC1.N#N.[C-]#[O+]
Barrier: 187 ± 3 kJ/mol
Reaction energy: -1 ± 3 kJ/mol